Computed activation energies (gas phase, electronic energies; relative to separate molecules; ±2 kJ/mol)

# C=CC=C.O/C=C\F

| product | barrier (kJ/mol) |
|---|---|
| O[C@H]1CC=CC[C@H]1F | 113 |
| C=C[C@H](C)[C@H](F)C=O | 127 |
| C=C[C@H](C)[C@@H](F)C=O | 136 |
| C/C=C/CO/C=C\F | 263 |

# C=CC/C=C/O.C=CC=C

| product | barrier (kJ/mol) |
|---|---|
| C=CC[C@H]1CC=CC[C@@H]1O | 105 |
| C=CC[C@H](C=O)[C@@H](C)C=C | 128 |